Calculated relative energies of isomers, kcal/mol (gas phase, no zero-point energy; best shapes found; ±0.8 kcal/mol)

| isomer | energy |
|---|---|
| C[C@H]1N=C(O)C(=O)S[C@@H]1C | 0.0 |
| C[C@H]1S[C@@]2(O)C(=O)N2[C@@H]1C | 34.0 |
| C[C@@H](S)[C@@H](C)N1C(=O)C1=O | 36.5 |

---

| isomer | energy |
|---|---|
| C=CN1[C]CCC1(C=O)OC | 0.0 |
| C#CN(C=C)C(C)(C=O)OC | 5.3 |
| C=CN=C=CO/C=C(\C)OC | 14.6 |
| COC(C)(C=O)[N+]1=CCC=[C-]1 | 15.6 |
| C#C/N=C/CO/C=C(/C)OC | 19.6 |